Calculated reaction energies (gas phase, no zero-point energy; products apart; closed-shell steps only; ±0.03 eV)

From CSC(=N)C(C)(Br)CCCl
1. Br.C=C(CCCl)C(=N)SC; reaction energy +0.90 eV
2. Br.CSC(=N)/C(C)=C/CCl; reaction energy +0.91 eV
3. C=CC(C)(Br)C(=N)SC.Cl; reaction energy +0.87 eV
4. CC(Br)(C#N)CCCl.CS; reaction energy +0.61 eV
5. CSC(=N)C(C)(CCl)CBr; reaction energy +0.09 eV
6. CNC(=S)C(C)(Br)CCCl; reaction energy -0.26 eV
7. CC(Br)CCCl.CSC#N; reaction energy +0.54 eV

From CPC1CCOC1
1. C=C(CCO)PC; reaction energy +0.38 eV
2. COCC/C=P/C; reaction energy +0.72 eV
3. C=CC(CO)PC; reaction energy +0.38 eV
4. CCOC/C=P/C; reaction energy +0.67 eV
5. CCC(C=O)PC; reaction energy -0.29 eV

From CC1=C(N)OCN1
1. C=[NH+]/C(C)=C(/N)[O-]; reaction energy +0.18 eV
2. C=NC(C)C(N)=O; reaction energy -0.84 eV

From CC#CN1CCC(N)=C1OC
1. C#CC.COC1=NCC=C1N; reaction energy -0.29 eV